Computed reactant, transition state and product (electronic energies, gas phase; from a machine-learned potential, ±0.8 kcal/mol)

C=C/C=N/[C@@H](O)[C@@](C)(O)CC → C=CC/N=C/O.CCC(C)=O

Start (Å)
C 2.71 1.68 -2.63
C 2.73 0.41 -2.21
C 1.95 -0.08 -1.06
N 1.16 0.67 -0.40
C 0.44 0.05 0.70
O 0.65 0.82 1.86
C -1.05 -0.07 0.35
C -1.67 1.30 0.07
O -1.17 -0.91 -0.80
C -1.81 -0.76 1.47
C -1.35 -2.18 1.79
H 3.31 1.99 -3.47
H 2.10 2.41 -2.12
H 3.35 -0.32 -2.71
H 2.07 -1.14 -0.80
H 0.83 -0.95 0.91
H 0.73 1.74 1.57
H -1.16 1.79 -0.76
H -2.72 1.17 -0.19
H -1.60 1.94 0.94
H -0.80 -0.43 -1.55
H -2.86 -0.78 1.17
H -1.74 -0.13 2.36
H -2.04 -2.64 2.50
H -0.36 -2.19 2.24
H -1.33 -2.79 0.89

Saddle point (Å), 45 kcal/mol above the start
C 2.25 1.65 -2.57
C 2.24 0.37 -2.20
C 1.69 -0.13 -0.92
N 1.34 0.77 0.03
C 0.79 0.33 1.13
O 0.50 1.21 2.12
C -1.09 -0.14 0.15
C -1.61 1.25 -0.12
O -0.71 -0.84 -0.86
C -1.72 -0.87 1.32
C -1.29 -2.31 1.48
H 2.65 1.94 -3.54
H 1.88 2.43 -1.92
H 2.61 -0.39 -2.87
H 2.06 -1.11 -0.60
H 0.89 -0.68 1.50
H 0.65 2.09 1.76
H -1.01 1.73 -0.89
H -2.64 1.17 -0.48
H -1.61 1.85 0.79
H 0.37 -0.55 -1.17
H -2.80 -0.83 1.14
H -1.54 -0.29 2.23
H -1.87 -2.79 2.27
H -0.24 -2.40 1.75
H -1.44 -2.87 0.56

Product (Å), 0 kcal/mol from the start
C 3.27 1.70 -1.10
C 2.80 0.52 -1.48
C 1.73 -0.26 -0.78
N 1.13 0.48 0.32
C 1.27 0.01 1.47
O 0.75 0.60 2.57
C -1.82 -0.33 -0.67
C -2.02 1.06 -1.21
O -1.34 -1.21 -1.34
C -2.27 -0.56 0.76
C -1.85 -1.91 1.31
H 4.05 2.19 -1.67
H 2.89 2.21 -0.22
H 3.19 0.05 -2.38
H 2.16 -1.21 -0.43
H 1.80 -0.91 1.73
H 0.33 1.41 2.26
H -1.72 1.09 -2.26
H -3.06 1.36 -1.11
H -1.41 1.76 -0.64
H 0.94 -0.51 -1.49
H -3.36 -0.45 0.77
H -1.89 0.26 1.38
H -2.16 -2.02 2.34
H -0.77 -2.03 1.25
H -2.29 -2.72 0.73

Bond lengths, start to saddle to product (Å; atoms in order): C5-C7 1.54, 2.17, 3.77; O9-H21 0.96, 1.17, 2.39; C3-H21 2.81, 1.41, 1.09


C=C(OCPCC)OONC → CCPCOC(=O)C[NH+](C)[O-] ([2,3] sigmatropic shift)

Start (Å)
C 0.53 -1.63 -1.48
C -0.13 -0.47 -1.47
O 0.49 0.72 -1.60
C 0.06 1.77 -0.71
P 0.37 1.50 1.09
C 2.10 0.86 1.04
C 3.09 1.96 0.68
O -1.48 -0.28 -1.41
O -2.14 -1.54 -1.07
N -2.16 -1.62 0.33
C -3.54 -1.56 0.78
H 1.60 -1.61 -1.51
H -0.00 -2.57 -1.51
H 0.62 2.64 -1.03
H -1.00 1.98 -0.85
H -0.30 0.26 1.18
H 2.17 0.03 0.35
H 2.31 0.47 2.04
H 4.12 1.59 0.74
H 3.00 2.81 1.35
H 2.94 2.31 -0.34
H -1.73 -2.52 0.53
H -3.92 -0.56 0.60
H -4.18 -2.29 0.29
H -3.53 -1.74 1.85

Saddle point (Å), 1 kcal/mol above the start
C 0.53 -1.61 -1.50
C -0.13 -0.45 -1.52
O 0.51 0.74 -1.57
C 0.04 1.78 -0.69
P 0.32 1.49 1.11
C 2.05 0.84 1.08
C 3.05 1.93 0.72
O -1.47 -0.26 -1.54
O -2.18 -1.62 -1.15
N -2.18 -1.73 0.17
C -3.47 -1.54 0.79
H 1.61 -1.58 -1.46
H 0.02 -2.54 -1.61
H 0.60 2.66 -0.99
H -1.02 1.97 -0.85
H -0.35 0.24 1.17
H 2.12 0.01 0.39
H 2.26 0.46 2.08
H 4.07 1.56 0.78
H 2.96 2.79 1.38
H 2.90 2.28 -0.30
H -1.58 -2.48 0.48
H -3.81 -0.52 0.60
H -4.22 -2.24 0.43
H -3.34 -1.67 1.87

Product (Å), -67 kcal/mol from the start
C -1.01 -1.10 -2.07
C -1.10 0.34 -1.61
O 0.07 0.73 -1.08
C 0.13 2.07 -0.55
P -0.19 2.19 1.26
C 0.88 0.82 1.88
C 2.36 1.19 1.83
O -2.07 1.04 -1.71
O -0.23 -3.24 -1.55
N -0.43 -1.99 -1.03
C -1.31 -2.05 0.16
H -0.34 -1.18 -2.93
H -1.99 -1.49 -2.33
H 1.13 2.43 -0.77
H -0.60 2.70 -1.08
H -1.42 1.50 1.25
H 0.70 -0.09 1.31
H 0.58 0.63 2.91
H 2.98 0.38 2.19
H 2.56 2.07 2.44
H 2.68 1.42 0.81
H 0.46 -1.58 -0.74
H -2.25 -2.49 -0.17
H -0.83 -2.72 0.87
H -1.46 -1.06 0.58

Changing bonds at start, saddle and product (Å; atoms numbered as listed): O8-O9 1.46, 1.59, 4.66; C1-N10 3.23, 3.19, 1.49